Computed reactions, easiest found (gas phase, no zero-point energy; products apart; from a machine-learned potential, ±2 kJ/mol)

Start: CC(C)(C)CC(=N)O

| product | reaction energy (kJ/mol) | barrier (kJ/mol) | kind |
|---|---|---|---|
| CC(C)(C)CC(N)=O | -46 | 142 | [1,3] hydrogen shift |
| CC(C)(C)CC#N.O | 28 | 265 | loss of water |
| C=C(C)C.C=C(N)O | 146 | 278 |  |
| CC(C)(C)C=C=N.O | 146 | 356 | loss of water |
| CC(C)(C)C.N=C=O | 16 | 360 | loss of isocyanic acid |
| CC(C)(C)CO.[C-]#[NH+] | 177 | 473 |  |